Isomers by computed energy, kcal/mol (electronic energies, gas phase; best shapes found; from a machine-learned potential, ±0.6 kcal/mol)

N/C=N\C(=O)O  0.0
O=C1NCNO1  43.6
O=C=NCNO  54.3
OC1=NCNO1  57.8

CB1OCNP(C)C(C)O1  0.0
COC(C)P1CBOCN1  49.6
COC1(C)BOCNP1C  53.9
C=NP(C)C(C)(BO)OC  61.8
C=C(OC)[BH-]1OC[NH+]=[PH]1C  69.3
BOCNP(C)C(=C)OC  72.1
COC(C)BOC/N=P\C  79.3
C=PC(C)(BOCN)OC  81.8

C=C(Cl)C(Cl)OC  0.0
C=C(OC)C(Cl)Cl  1.2
CO/C=C(\Cl)CCl  1.3
COC1CC1(Cl)Cl  14.6

N[C@H]1CC=C(S)[C@H]1F  0.0
FCC1CC=C([S-])[NH2+]1  18.8
NC(CF)CC=C=S  20.4